Calculated reaction energies (gas phase, electronic energies; reactants and products apart; closed-shell steps only)

reactant: CPC(C)Cl.OOCC1CC1
product: CC(Cl)[PH](C)=O.OCC1CC1
reaction energy: -3.84 ± 0.03 eV

reactant: CCCOC(SCO)N(C)C
product: CCC=O.CN(C)CSCO
reaction energy: 0.47 ± 0.03 eV

reactant: CCCOC(SCO)N(C)C
product: C=C.COC(SCO)N(C)C
reaction energy: 1.24 ± 0.03 eV

reactant: C/C=C(/C#CCC)CO
product: C=O.CC=C=C=CCC
reaction energy: 1.29 ± 0.02 eV

reactant: C/C=C(/C#CCC)CO
product: C/C=C1\CO\C1=C\CC
reaction energy: -0.14 ± 0.02 eV

reactant: C/C=C(/C#CCC)CO
product: CCC1=C=C(CC)OC1
reaction energy: 0.90 ± 0.02 eV

reactant: CS(=O)CCF
product: C=CF.CSO
reaction energy: 0.83 ± 0.02 eV

reactant: CS(=O)CCF
product: C[S+](O)[CH-]CF
reaction energy: 1.07 ± 0.02 eV

reactant: CS(=O)CCF
product: [CH2-][S+](O)CCF
reaction energy: 1.22 ± 0.02 eV

reactant: CS(=O)CCF
product: C=CS(C)=O.F
reaction energy: 0.57 ± 0.02 eV

reactant: CS(=O)CCF
product: C=C.CS(=O)F
reaction energy: 0.57 ± 0.02 eV

reactant: CS(=O)CCF
product: [CH2-][S+](C)OCF
reaction energy: 1.21 ± 0.02 eV